Computed reactions, easiest found (gas phase, electronic energies; products apart, ions in contact; closed-shell steps only; from a machine-learned potential)

From O=C1OC2=C(C2)NS1
* C=C1[C]NSC(=O)O1, barrier 0.26 ± 0.02 eV, ΔE -1.04 ± 0.02 eV  (ring opening)
* N=C1CC1=O.O=C=S, barrier 0.90 ± 0.02 eV, ΔE -1.27 ± 0.02 eV  (retro-[4+2] cycloaddition)

---

From CC1=C(F)C(C)=C(F)C1
* CC1=C(F)C(C)C=C1F, barrier 1.57 ± 0.03 eV, ΔE +0.08 ± 0.03 eV  ([1,5] hydrogen shift)
* CC1=CC(F)C(C)=C1F, barrier 1.66 ± 0.03 eV, ΔE +0.11 ± 0.03 eV  ([1,5] hydrogen shift)
* C=C1CC(F)C(C)=C1F, barrier 3.16 ± 0.03 eV, ΔE -0.09 ± 0.03 eV  ([1,5] hydrogen shift)
* CC1=C=CC(C)=C1F.F, barrier 4.04 ± 0.03 eV, ΔE +3.48 ± 0.03 eV  (loss of hydrogen fluoride)
* C[C@H]1C[C@]2(F)CC2=C1F, barrier 5.29 ± 0.03 eV, ΔE +2.16 ± 0.03 eV

---

From C=C(C)CC(=O)C(=C)O
* C=C(C)CC1(O)CC1=O, barrier 1.81 ± 0.02 eV, ΔE +1.41 ± 0.02 eV
* C=C1OC(C)(C)CC1=O, barrier 2.27 ± 0.02 eV, ΔE -0.45 ± 0.02 eV
* CC1CCC(=O)C(=O)C1, barrier 2.48 ± 0.02 eV, ΔE -0.77 ± 0.02 eV
* C[C@]12CC[C@@]1(O)C(=O)C2, barrier 2.50 ± 0.09 eV, ΔE +0.51 ± 0.02 eV
* C=C(C)CC(=O)C(C)=O, barrier 2.95 ± 0.02 eV, ΔE -0.20 ± 0.02 eV  ([1,3] hydrogen shift)
* C=C(C)/C=C(/O)C(=C)O, barrier 3.09 ± 0.02 eV, ΔE +0.69 ± 0.02 eV  ([1,3] hydrogen shift)
* C=C1OCC(C)CC1=O, barrier 3.21 ± 0.02 eV, ΔE -0.15 ± 0.02 eV

---

From C[C@@H]1CS[C@H](CCl)SC1
* C[C@H]1CSC[C@@H](Cl)SC1, barrier 2.03 ± 0.03 eV, ΔE -0.02 ± 0.03 eV
* C=C1SCC(C)CS1.Cl, barrier 2.75 ± 0.03 eV, ΔE +0.59 ± 0.03 eV  (loss of hydrogen chloride)
* CC(CS)CS/C=C/Cl, barrier 2.99 ± 0.09 eV, ΔE +0.79 ± 0.03 eV
* C=C(C)CSC(S)CCl, barrier 3.28 ± 0.09 eV, ΔE +0.76 ± 0.03 eV
* CC1(C)CSC(CCl)S1, barrier 3.68 ± 0.03 eV, ΔE -0.20 ± 0.03 eV
* CC[C@H]1CS[C@@H](CCl)S1, barrier 3.80 ± 0.03 eV, ΔE -0.12 ± 0.03 eV

---

From OCC(CO)c1ccncc1
* C=O.OC/C=C1\C=CN=CC1, barrier 2.76 ± 0.03 eV, ΔE +2.22 ± 0.03 eV  (loss of formaldehyde)
* C=C(CO)c1ccncc1.O, barrier 2.97 ± 0.03 eV, ΔE +0.48 ± 0.03 eV  (loss of water)
* C=O.OCCc1ccncc1, barrier 4.11 ± 0.04 eV, ΔE +0.85 ± 0.03 eV  (loss of formaldehyde)
* OC[C@H]1CO[C@@H]2C=NC=C[C@@H]12, barrier 4.12 ± 0.03 eV, ΔE +1.41 ± 0.03 eV

---

From C=CN/N=C(\O)C(C)(N)Br
* C=CN/N=C(\O)C(C)=[NH2+].[Br-], barrier 0.70 ± 0.03 eV, ΔE -0.22 ± 0.03 eV  (dissociation)
* C/C=[NH+]/N=C(\[O-])C(C)(N)Br, barrier 1.46 ± 0.03 eV, ΔE -0.19 ± 0.03 eV  ([1,6] hydrogen shift)
* C/C=N/N=C(\O)C(C)(N)Br, barrier 2.70 ± 0.03 eV, ΔE -0.64 ± 0.03 eV  ([1,3] hydrogen shift)

---

From O[C@]1(Cl)CCS[C@@H](Cl)S1
* Cl.O=C1CCSC(Cl)S1, barrier 1.33 ± 0.03 eV, ΔE +0.17 ± 0.03 eV  (loss of hydrogen chloride)
* Cl.OC1=CCSC(Cl)S1, barrier 1.92 ± 0.03 eV, ΔE +0.82 ± 0.03 eV  (loss of hydrogen chloride)
* O=C(Cl)CCSC(S)Cl, barrier 2.00 ± 0.03 eV, ΔE +0.15 ± 0.03 eV
* OC(=S)CC[S+](Cl)[CH-]Cl, barrier 2.25 ± 0.03 eV, ΔE +1.38 ± 0.03 eV
* O/C(Cl)=C\CSC(S)Cl, barrier 3.00 ± 0.03 eV, ΔE +0.86 ± 0.03 eV
* O[C@]1(Cl)CCS[C@H]1SCl, barrier 3.13 ± 0.03 eV, ΔE -0.05 ± 0.03 eV

---

From CC[C@H](CN)[C@H](OC)[C@H](C)Cl
* C=C(CC)[C@H](OC)[C@H](C)Cl.N, barrier 2.99 ± 0.04 eV, ΔE +0.50 ± 0.03 eV  (loss of ammonia)
* CC/C(=C/C(C)Cl)CN.CO, barrier 3.02 ± 0.03 eV, ΔE +0.60 ± 0.03 eV  (loss of methanol)

---

From C#CO/C(F)=C(\N)C[SiH3]
* C=C1NC(C[SiH3])=C(F)O1, barrier 1.80 ± 0.03 eV, ΔE -1.81 ± 0.03 eV
* C#C.N=C(C[SiH3])C(=O)F, barrier 2.05 ± 0.09 eV, ΔE -0.98 ± 0.03 eV  (loss of acetylene)
* C=[C-]/[O+]=C(F)\C(N)=C\[SiH3], barrier 2.43 ± 0.03 eV, ΔE +1.58 ± 0.09 eV  ([1,6] hydrogen shift)

---

From OCC(CO)C(F)F
* C=C(CO)C(F)F.O, barrier 3.00 ± 0.02 eV, ΔE +0.61 ± 0.02 eV  (loss of water)
* F.OC[C@H]1CO[C@@H]1F, barrier 3.00 ± 0.02 eV, ΔE +0.97 ± 0.02 eV  (loss of hydrogen fluoride)
* F.OCC(=CF)CO, barrier 3.03 ± 0.03 eV, ΔE +0.90 ± 0.02 eV  (loss of hydrogen fluoride)
* FC(F)C1COC1.O, barrier 3.73 ± 0.03 eV, ΔE +1.00 ± 0.02 eV  (loss of water)
* C=O.OCCC(F)F, barrier 4.19 ± 0.03 eV, ΔE +0.82 ± 0.02 eV  (loss of formaldehyde)
* O=CC(CO)C(F)F.[H][H], barrier 4.22 ± 0.02 eV, ΔE +1.15 ± 0.02 eV  (loss of hydrogen)
* OCC(F)(CO)CF, barrier 4.25 ± 0.03 eV, ΔE +0.26 ± 0.02 eV

---

From COC(=O)C([O-])C[S+](C)C
* [CH2-][S+](C)CC(O)C(=O)OC, barrier 0.49 ± 0.03 eV, ΔE +0.07 ± 0.03 eV  ([1,5] hydrogen shift)

---

From CCCO/C(=C/N)CC
* C=CC.CCC(=O)CN, barrier 2.08 ± 0.03 eV, ΔE +0.17 ± 0.03 eV  (loss of propene)
* C.C=C(C=N)OCCC, barrier 3.21 ± 0.03 eV, ΔE +0.51 ± 0.03 eV  (loss of methane)
* CC.CCCO[C]C=N, barrier 4.23 ± 0.03 eV, ΔE +3.02 ± 0.03 eV  (loss of ethane)